Isomers by computed energy, kcal/mol (gas phase, electronic energies; best shapes found; ±0.5 kcal/mol)

isomer,energy
CC(C#N)C(=O)Cl,0.0
C/C=C(/Cl)N=C=O,5.4
CC=C=NC(=O)Cl,26.1
CC#C/N=C(\O)Cl,40.9
O/C(Cl)=N\C1=CC1,61.3

---

isomer,energy
C=N/C=C/C(=N)CF,0.0
C=[N+]1CC([NH-])=CC1F,24.7
C=NC(F)/C=C1\CN1,27.1
C=N[C@H](F)[C@@H]1[C@@H]2CN12,35.0
CN1[C@H](F)[C@H]1C1=NC1,39.4